Calculated reactions and barriers (gas phase, electronic energies; reactants and products apart; closed-shell steps only; ±0.6 kcal/mol)

C[C@H]1[C:1](Br)=C[O:2][C@H:3]1N → C[C@H]1[C@@:1](Br)(C=[O:2])[C@H:3]1N ([1,3] shift of a group): broken O2–C3; formed C1–C3; activation energy 36.5 kcal/mol, reaction energy +11.4 kcal/mol

C[C@H:1]1C(Br)=CO[C@H:2]1[NH2:3] → C[CH2:1]/C(Br)=C\O[CH:2]=[NH:3] (rearrangement): broken C1–C2, N3–H4; formed C1–H4; activation energy 97.5 kcal/mol, reaction energy +8.9 kcal/mol


C#C/C(=[CH:1]/C)[C:2](C)(NC)[CH2:3][CH3:4] → C#C/C([CH2:1]C)=[C:2](/C)NC.[CH2:3]=[CH2:4] (loss of ethylene): broken C2–C3, C4–H5; formed C1–H5; activation energy 61.4 kcal/mol, reaction energy +16.0 kcal/mol


CCC(C)/[C:1](Cl)=C1/C=N[CH2:2]O1 → CC[C@@H](C)[C@@H:1](Cl)c1cn[cH:2]o1 ([1,5] hydrogen shift): broken C2–H3; formed C1–H3; activation energy 75.7 kcal/mol, reaction energy -14.0 kcal/mol


C[C@@H]1O[C@@H:1]2[O:2][C@@H:3]2[S:4]1 → C[C@@H]1O[C@H:1]([CH:3]=[O:2])[S:4]1 (rearrangement): broken C1–O2, C3–S4; formed C1–S4; activation energy 37.3 kcal/mol, reaction energy +1.2 kcal/mol

C[C@@H]1O[C@@H:1]2[O:2][C@@H:3]2S1 → CC1O[CH2:1][C:3](=[O:2])S1 (rearrangement): broken C1–O2, C3–H4; formed C1–H4; activation energy 43.7 kcal/mol, reaction energy -27.8 kcal/mol

C[C@H:1]1S[C@H:4]2O[C@H:3]2[O:2]1 → C/[CH:1]=[S+]\[CH-:4]O[CH:3]=[O:2] (rearrangement): broken C1–O2, C3–C4; activation energy 47.0 kcal/mol, reaction energy +23.5 kcal/mol


NN1C=NC[C:1]([OH:2])([Cl:3])C1 → NN1C=NC[C:1](=[O:2])C1.[ClH:3] (loss of hydrogen chloride): broken C1–Cl3, O2–H4; formed Cl3–H4; activation energy 34.5 kcal/mol, reaction energy +10.5 kcal/mol

NN1C=NC[C:1](O)([Cl:2])[CH2:3]1 → NN1C=NC[C:1](O)=[CH:3]1.[ClH:2] (loss of hydrogen chloride): broken C1–Cl2, C3–H4; formed Cl2–H4; activation energy 42.2 kcal/mol, reaction energy +20.3 kcal/mol

N[N:1]1C=N[CH2:2][C:3](O)(Cl)[CH2:4]1 → N/[N:1]=C/N=[CH2:2].O[C:3](Cl)=[CH2:4] (retro-[4+2] cycloaddition): broken N1–C4, C2–C3; activation energy 63.8 kcal/mol, reaction energy +41.3 kcal/mol

OC1(Cl)CN=C[N:2]([NH2:1])[CH2:3]1 → OC1(Cl)CN=C[N:2]=[CH:3]1.[NH3:1] (loss of ammonia): broken N1–N2, C3–H4; formed N1–H4; activation energy 71.4 kcal/mol, reaction energy -2.3 kcal/mol

NN1C=NC[C:1](Cl)([OH:2])[CH2:3]1 → NN1C=NC[C:1](Cl)=[CH:3]1.[OH2:2] (loss of water): broken C1–O2, C3–H4; formed O2–H4; activation energy 74.4 kcal/mol, reaction energy +15.6 kcal/mol

NN1C[C:3](Cl)([OH:4])[CH2:2]N=[CH:1]1 → NN(C[C:3](Cl)=[O:4])[CH2:1]N=[CH2:2] (rearrangement): broken C2–C3, O4–H5; formed C1–H5; activation energy 77.4 kcal/mol, reaction energy +15.6 kcal/mol


Br[C:3]#C[CH:4]1BC1.C1NO[C:2]1=[NH:1] → Br[C:3](=C=[C:4]1BC1)[C:2]1([NH2:1])CNO1 (addition): broken C4–H5; formed N1–H5, C2–C3; activation energy 33.7 kcal/mol, reaction energy -19.4 kcal/mol


C/[CH:4]=C(/C1CN1[N:2]=[CH2:1])[NH2:3] → C[C@@H:4]1C(=[NH:3])[C@H]2CN2[N:2]1[CH3:1] (rearrangement): broken N3–H5; formed C1–H5, N2–C4; activation energy 57.2 kcal/mol, reaction energy -6.0 kcal/mol

C=N[N:1]1C[CH:2]1/C(N)=C/[CH3:3] → C=N[NH:1]C/[CH:2]=C(\N)C=[CH2:3] (rearrangement): broken N1–C2, C3–H4; formed N1–H4; activation energy 70.5 kcal/mol, reaction energy -11.0 kcal/mol


C[C@H:1]1C=C(O)[C@:2]1(C)C#N → C/[CH:1]=C/C(O)=[C:2](\C)C#N (ring opening): broken C1–C2; activation energy 33.0 kcal/mol, reaction energy -14.6 kcal/mol

C[C@H]1C=[C:1]([OH:2])[C@:3]1(C)C#[N:4] → CC(C=[C:1]=[O:2])[C:3](C)=C=[NH:4] (rearrangement): broken C1–C3, O2–H5; formed N4–H5; activation energy 44.7 kcal/mol, reaction energy +14.9 kcal/mol

C[C@@H]1[C@@](C)(C#N)C([OH:2])=[CH:1]1 → C[C@@H]1[C@@](C)(C#N)C(=[O:2])[CH2:1]1 (rearrangement): broken O2–H3; formed C1–H3; activation energy 68.3 kcal/mol, reaction energy -12.9 kcal/mol

C[C@H]1C=[C:1]([OH:2])[C@:3]1(C)C#N → C[C@@H](C=[C:1]=[O:2])[C@@H:3](C)C#N (rearrangement): broken C1–C3, O2–H4; formed C3–H4; activation energy 77.0 kcal/mol, reaction energy -12.2 kcal/mol